[R]C(C)Br with formonitrile oxide: computed barriers for 5 substituents R (electronic energies, gas phase; relative to separate molecules; lowest routes found; ±3 kJ/mol)

R = dimethylamino: C#[N+][O-].CC(Br)N(C)C → CC(O/N=C\Br)N(C)C

| R | barrier relative to R = H (kJ/mol) | reaction energy (kJ/mol) |
|---|---|---|
| dimethylamino | -154 | -91 |
| isopropyl | -11 | -103 |
| H | 0 | -99 |
| trifluoromethyl | +9 | -104 |
| aminomethyl | +15 | -102 |
(R = H: 206 kJ/mol)